Computed reactions, easiest found (gas phase, electronic energies; products apart; closed-shell steps only; ±0.5 kcal/mol)

From CC=C=C=C(Cl)/C=C(\C)O
  CC=C=C=C(Cl)CC(C)=O   activation energy 55.0 kcal/mol   ΔE = -6.6 kcal/mol
  C/C=C/C1=C(Cl)C1C(C)=O   activation energy 58.8 kcal/mol   ΔE = -2.4 kcal/mol
  C=CC#C[C@@]1(Cl)C[C@@]1(C)O   activation energy 89.0 kcal/mol   ΔE = +7.7 kcal/mol
  C.CC=C=C=C(Cl)C=C=O   activation energy 90.3 kcal/mol   ΔE = +16.4 kcal/mol

---

From OC1=C(F)CN1
  C=C(F)C(=N)O   activation energy 28.2 kcal/mol   ΔE = -35.0 kcal/mol
  NCC(F)=C=O   activation energy 52.6 kcal/mol   ΔE = -8.2 kcal/mol
  O[C@@H]1N2C[C@]12F   activation energy 76.3 kcal/mol   ΔE = +12.2 kcal/mol
  OC1=C(F)C=N1.[H][H]   activation energy 81.3 kcal/mol   ΔE = +60.7 kcal/mol
  C=C(F)C#N.O   activation energy 95.2 kcal/mol   ΔE = -19.9 kcal/mol